Computed activation energies (electronic energies, gas phase; from a machine-learned potential, ±0.6 kcal/mol)

Reactions of COC(=O)C(O)(Cl)Br
1. COC(O)(Br)C(=O)Cl; barrier 24.6 kcal/mol
2. Br.COC(=O)C(=O)Cl; barrier 33.7 kcal/mol
3. COC(=O)C(=O)Br.Cl; barrier 38.7 kcal/mol